Computed barriers and reaction energies (gas phase, no zero-point energy; reactants and products apart; machine-learned potential)

reactant: FCCC(=[O:1])[OH:2].OCNC#[CH:3]
product: OCN[C][CH2:3][O:1]C(CCF)=[O:2]
bonds: broken O2–H4; formed O1–C3, H4–C3
barrier: 23.2 ± 0.8 kcal/mol
reaction energy: -3.0 ± 0.8 kcal/mol

reactant: OC[NH:4]C#[CH:3].O[C:2](CCF)=[O:1]
product: OC[N:4]=C=[CH:3][C:2](O)(CCF)[OH:1]
bonds: broken N4–H5; formed O1–H5, C2–C3
barrier: 27.7 ± 0.8 kcal/mol
reaction energy: -10.7 ± 0.8 kcal/mol

reactant: OC(=[O:1])[CH2:2]CF.OCN[C:4]#[CH:3]
product: OCN[C:4]([O:1]/C(O)=[CH:2]/CF)=[CH2:3]
bonds: broken C2–H5; formed O1–C4, H5–C3
barrier: 39.0 ± 0.8 kcal/mol
reaction energy: -9.0 ± 0.8 kcal/mol

reactant: C#C[NH:3]CO.O[C:2](CCF)=[O:1]
product: C#C[N:3](CO)[C:2](O)(CCF)[OH:1]
bonds: broken N3–H4; formed O1–H4, C2–N3
barrier: 44.3 ± 0.8 kcal/mol
reaction energy: 5.0 ± 0.8 kcal/mol

reactant: C=C[C:1](CCl)(C[PH2:3])[Br:2]
product: C=C[C:1]1(CCl)C[PH:3]1.[BrH:2]
bonds: broken C1–Br2, P3–H4; formed C1–P3, Br2–H4
barrier: 43.2 ± 0.6 kcal/mol
reaction energy: 15.5 ± 0.6 kcal/mol

reactant: ClC[C:2](Br)(C=[CH2:1])[CH2:3][PH2:4]
product: ClC/[C:2](Br)=C/[CH3:1].[CH2:3]=[PH:4]
bonds: broken C2–C3, P4–H5; formed C1–H5
barrier: 45.3 ± 0.6 kcal/mol
reaction energy: 22.9 ± 0.6 kcal/mol

reactant: ClCC(Br)(C[PH2:3])[CH:2]=[CH2:1]
product: ClCC1(Br)C[PH:3][CH2:1][CH2:2]1
bonds: broken P3–H4; formed C1–P3, C2–H4
barrier: 74.5 ± 0.6 kcal/mol
reaction energy: -25.7 ± 0.6 kcal/mol

reactant: ClC[C:3](Br)([CH:2]=[CH2:1])[CH2:4][PH2:5]
product: ClC[C:3]1(Br)[CH2:1][CH2:2]1.[CH2:4]=[PH:5]
bonds: broken C3–C4, P5–H6; formed C1–C3, C2–H6
barrier: 77.8 ± 0.6 kcal/mol
reaction energy: 31.6 ± 0.6 kcal/mol

reactant: C=CCC[Si@@H](C)[C@H]([NH2:1])[SH:2]
product: C=CCC[Si@@H](C)[C@H]([NH3+:1])[S-:2]
bonds: broken S2–H3; formed N1–H3
barrier: 29.4 ± 0.6 kcal/mol
reaction energy: 18.0 ± 0.7 kcal/mol

reactant: C=C(C(=[O:1])[O:2][CH2:3][CH3:4])C(C)C
product: C=C(C([OH:1])=[O:2])C(C)C.[CH2:3]=[CH2:4]
bonds: broken O2–C3, C4–H5; formed O1–H5
barrier: 53.6 ± 0.4 kcal/mol
reaction energy: 18.8 ± 0.4 kcal/mol

reactant: CC(C)C(=[CH2:1])[C:2](=O)[O:3][CH2:4]C
product: CC(C)C([CH3:1])=[C:2]=O.C[CH:4]=[O:3]
bonds: broken C2–O3, C4–H5; formed C1–H5
barrier: 68.5 ± 0.4 kcal/mol
reaction energy: 30.5 ± 0.4 kcal/mol

reactant: C#CC[C:1](C)=[O:2].[NH3:3]
product: C#CC[C:1](C)([OH:2])[NH2:3]
bonds: broken N3–H4; formed C1–N3, O2–H4
barrier: 30.8 ± 0.5 kcal/mol
reaction energy: -9.8 ± 0.5 kcal/mol

reactant: CC(=O)CC#[CH:1].[NH3:2]
product: CC(=O)C/[C-]=[CH:1]/[NH3+:2]
bonds: formed C1–N2
barrier: 41.6 ± 0.5 kcal/mol
reaction energy: 35.7 ± 0.5 kcal/mol

reactant: C(#[CH:1])[NH2:2].CO/C=C\[CH:4]=[CH2:3]
product: CO/C=C\[CH:4]([CH:1]=C=[NH:2])[CH3:3]
bonds: broken N2–H5; formed C1–C4, H5–C3
barrier: 27.6 ± 0.6 kcal/mol
reaction energy: -34.3 ± 0.6 kcal/mol